Partners for CC(=O)NN(C)C: lowest computed barriers found (gas phase, no zero-point energy; reactants and products apart; closed-shell steps only; ±3 kJ/mol)

| partner | products | barrier (kJ/mol) | reaction energy (kJ/mol) |
|---|---|---|---|
| phenol | CN(C)NC(C)(O)Oc1ccccc1 | 128 | 2 |
| methyl hydroperoxide | CC(=O)[NH+]([O-])N(C)C.CO | 196 | 1 |
| formic acid | CN(C)NC(C)(O)OC=O | 91 | 12 |
| methanethiol | CSC(C)(O)NN(C)C | 138 | 12 |
| hydrogen chloride | CN(C)NC(C)(O)Cl | 51 | -2 |
| hydrogen sulfide | CC(=O)S.CN(C)N | 156 | 40 |